Partners for N#CCC(=O)F: lowest calculated barriers found (gas phase, no zero-point energy; relative to separate molecules; from a machine-learned potential, ±0.6 kcal/mol)

barrier and reaction energy in kcal/mol
borane → BN=CCC(=O)F   1.8   -44.3
methylborane → CBN=CCC(=O)F   5.4   -42.1
acetic acid → CC(=O)OC(O)(F)CC#N   10.1   -7.3
hydrazoic acid → N#CCC1(F)NN=NO1   22.6   8.3
2-methoxybutadiene → COC1=CCC(F)(CC#N)OC1   32.9   -20.3
hydrogen bromide → N#CCC(O)(F)Br   33.6   -2.3